Calculated reactions (electronic energies, gas phase; relative to separate molecules; closed-shell steps only; from a machine-learned potential)

product, barrier (kcal/mol)

**SC1COCCN1**
[S-]C1COCC[NH2+]1	33.8 ± 0.5
C1=NCCOC1.S	41.5 ± 0.5
OCC1NCCS1	69.8 ± 0.5
C=C(S)NCCO	87.6 ± 0.5
C=CNC(S)CO	89.6 ± 0.5
COCCNC=S	102.8 ± 0.5
SCC1NCCO1	119.3 ± 0.5

**C=C=Cc1ccc(N)cc1.NN**
N[NH2+]C/[C-]=C/c1ccc(N)cc1	46.4 ± 0.9
C=C(/C=C1\C=CC(N)=CC1)NN	61.1 ± 0.9
C=C=CC1(NN)C=CC(N)=CC1	73.7 ± 0.9

**C=C/N=C\CF**
C/C=N\C=C\F	36.9 ± 0.4
FC1CCC=N1	64.9 ± 0.4

**CC/C=C(\O)C(N)(CC)CCl**
CCC(N)CCl.CCC=C=O	97.1 ± 0.8
CC.CC/C=C(O)/C(N)=C/Cl	107.8 ± 0.8
CC.CC/C=C(\O)C(=N)CCl	108.4 ± 0.8
CC[C@H]1CC[C@@](N)(CCl)[C@@H]1O	116.4 ± 0.8

**C#CCCC(O)CF**
C=C1CCC(CF)O1	60.8 ± 0.6
C#CCCC(=C)O.F	68.7 ± 0.6
C#CCC/C=C/F.O	76.8 ± 0.6
FCC1CCC=CO1	79.5 ± 0.6
C#CCCC=O.CF	92.3 ± 0.6
C#CCC.O=CCF	94.0 ± 0.6

**CC(=O)OCC(O)OC(C)=O**
CC(=O)O.CC(=O)OCC=O	21.7 ± 0.4
CC(=O)O[C@H]1CO[C@](C)(O)O1	46.4 ± 0.4
CC(=O)O[C@H]1CO[C@@](C)(O)O1	48.6 ± 0.4
C=C(O)OCC(O)OC(C)=O	79.4 ± 0.5